Calculated relative energies of isomers, eV (electronic energies, gas phase; best shapes found; from a machine-learned potential, ±0.03 eV)

CCC(CC=O)(NS)OC  0.00
CC[C@H]1C[C@H](O)SN1OC  0.81
CCC(CC=O)N(S)OC  1.38

C[C@]1(F)OCC[C@H]1Br  0.00
C/C(F)=C(\Br)CCO  0.87
C[C@H](F)[C@@]1(Br)CCO1  1.05